Hydrogen shift, calculated barrier and reaction energy (gas phase, no zero-point energy; closed-shell steps only)

barrier, reaction energy in kJ/mol
CC(C)(Cl)C1CCO1 → CC(C)(Cl)C1[CH-]C[OH+]1: 380 ± 2, +361 ± 2
O=C1N(CCO)N2CP12 → [O-]C1=P2=CN2[NH+]1CCO: 259 ± 3, +237 ± 3
C[C@]12CS[C@H](C1)O2 → C[C@]12[CH-][C@H]([OH+]1)SC2: 335 ± 2, +319 ± 2
CC1=C=C[NH+]=C[BH2-]O1 → CC1=[O+][BH2-]C=NC=C1: 277 ± 2, -131 ± 2
CNCc1nnc(C)c(S)n1 → CNCc1nnc(C)c(=S)[nH]1: 126 ± 3, -24 ± 3
C=C1SCC1CC → C=C1[SH+]C[C-]1CC: 338 ± 3, +300 ± 2
O1[C@H]2[SiH2][C@@H]12 → [OH+]1[C@H]2[SiH-][C@@H]12: 198 ± 1, +146 ± 2
C=C=NC1(C=C)OCCC1=O → C=C=NC1(C=C)[OH+]CC=C1[O-]: 304 ± 3, +237 ± 3
CC(=S)B1CCOC1 → CC(=S)[BH-]1CC=[O+]C1: 181 ± 2, +122 ± 2
CC1BOCO1 → CC1[BH2-]OC=[O+]1: 222 ± 2, +64 ± 2